Computed activation energies (gas phase, no zero-point energy)

product, barrier (kcal/mol)

Start: N[C@@]1(Cl)CNO[C@](O)(Cl)O1
Cl.NC1(Cl)CNOC(=O)O1	18.6 ± 0.7  (loss of hydrogen chloride)
Cl.N=C1CNOC(O)(Cl)O1	20.4 ± 0.7  (loss of hydrogen chloride)
N=C(Cl)CNOC(O)(O)Cl	42.1 ± 0.7
NC(O)(Cl)CNOC(=O)Cl	43.4 ± 0.7
NC(Cl)(CNO)OC(=O)Cl	45.3 ± 0.7

Start: NC1=C(F)OCC1
NC1(C(=O)F)CC1	44.0 ± 2.1  ([1,3] shift of a group)
NC1C[CH-][O+]=C1F	71.0 ± 0.5  (hydrogen shift)
CCOC(F)=C=N	110.9 ± 0.5

Start: C=CC(CO)C1CC1
C/C=C/C1CC1.C=O	44.4 ± 0.3  (loss of formaldehyde)
C/C=C\C1CC1.C=O	45.5 ± 0.3  (loss of formaldehyde)
C[C@@H]1OC[C@H]1C1CC1	69.2 ± 0.3
C[C@@H]1OC[C@@H]1C1CC1	71.2 ± 0.3
C1CC(C2CC2)CO1	76.9 ± 0.3
C/C=C\CO.C1=CC1	78.6 ± 0.3
C=CCC1CC1.C=O	92.5 ± 0.3  (loss of formaldehyde)